Computed reactions, easiest found (gas phase, electronic energies; products apart, ions in contact; closed-shell steps only; machine-learned potential)

Reactant: CC(F)C(=C=S)SN=O
Product: CC(F)C(=S)C(=S)N=O
Barrier: 68 ± 9 kJ/mol
Reaction energy: 36 ± 9 kJ/mol

Reactant: CC(F)C(=C=S)SN=O
Product: CC(F)C#CSON=S
Barrier: 209 ± 3 kJ/mol
Reaction energy: 155 ± 3 kJ/mol

Reactant: CC(F)C(=C=S)SN=O
Product: C/C=C(/SN=O)C(F)=S
Barrier: 212 ± 3 kJ/mol
Reaction energy: -19 ± 3 kJ/mol

Reactant: CC(F)C(=C=S)SN=O
Product: C=CC(=C=S)SN=O.F
Barrier: 243 ± 3 kJ/mol
Reaction energy: 51 ± 3 kJ/mol

Reactant: CC(F)C(=C=S)SN=O
Product: C=CF.O=NSC#CS
Barrier: 245 ± 3 kJ/mol
Reaction energy: 176 ± 3 kJ/mol

Reactant: C/C(F)=C/C=C\O
Product: CC(F)/C=C\C=O
Barrier: 157 ± 2 kJ/mol
Reaction energy: -10 ± 2 kJ/mol

Reactant: C/C(F)=C/C=C\O
Product: CC(F)/C=C/C=O
Barrier: 267 ± 2 kJ/mol
Reaction energy: -16 ± 2 kJ/mol

Reactant: C/C(F)=C/C=C\O
Product: C[C@]1(F)C=C[C@@H]1O
Barrier: 271 ± 2 kJ/mol
Reaction energy: 53 ± 2 kJ/mol

Reactant: C/C(F)=C/C=C\O
Product: C=C=C/C=C\O.F
Barrier: 335 ± 2 kJ/mol
Reaction energy: 115 ± 2 kJ/mol

Reactant: C/C(F)=C/C=C\O
Product: C=C(F)/C=C/CO
Barrier: 401 ± 2 kJ/mol
Reaction energy: 30 ± 2 kJ/mol

Reactant: CC(C)(C)C(=O)C(F)(Cl)CO
Product: C=O.CC(C)(C)/C(O)=C(\F)Cl
Barrier: 202 ± 3 kJ/mol
Reaction energy: 149 ± 3 kJ/mol

Reactant: CC(C)(C)C(=O)C(F)(Cl)CO
Product: CC(C)(C)[C@]1(O)OC[C@@]1(F)Cl
Barrier: 219 ± 3 kJ/mol
Reaction energy: 46 ± 3 kJ/mol

Reactant: CC(C)(C)C(=O)C(F)(Cl)CO
Product: CC(C)(C)C(=O)/C(Cl)=C\O.F
Barrier: 295 ± 3 kJ/mol
Reaction energy: 12 ± 3 kJ/mol

Reactant: CC(C)(C)C(=O)C(F)(Cl)CO
Product: CC(C)(C)C(=O)/C(Cl)=C/O.F
Barrier: 298 ± 3 kJ/mol
Reaction energy: 28 ± 3 kJ/mol

Reactant: CC(C)(C)C(=O)C(F)(Cl)CO
Product: CC(C)C.O=C1OCC1(F)Cl
Barrier: 363 ± 3 kJ/mol
Reaction energy: 81 ± 3 kJ/mol

Reactant: CO[C@H](C)[C@@H]1NCCO1
Product: COC(C)/C=N/CCO
Barrier: 257 ± 3 kJ/mol
Reaction energy: 27 ± 3 kJ/mol

Reactant: CO[C@H](C)[C@@H]1NCCO1
Product: COC(C)/C=N\CCO
Barrier: 271 ± 3 kJ/mol
Reaction energy: 40 ± 3 kJ/mol

Reactant: CO[C@H](C)[C@@H]1NCCO1
Product: C/N=C/C(C)OC.C=O
Barrier: 413 ± 3 kJ/mol
Reaction energy: 116 ± 3 kJ/mol

Reactant: CO[C@H](C)[C@@H]1NCCO1
Product: C=N[C@H](OC)[C@@H](C)OC
Barrier: 473 ± 3 kJ/mol
Reaction energy: 75 ± 3 kJ/mol

Reactant: NC(Cl)(CO)CCO
Product: [Cl-].[NH2+]=C(CO)CCO
Barrier: 87 ± 2 kJ/mol
Reaction energy: 51 ± 2 kJ/mol

Reactant: NC(Cl)(CO)CCO
Product: Cl.N/C(=C\CO)CO
Barrier: 101 ± 2 kJ/mol
Reaction energy: 93 ± 2 kJ/mol

Reactant: NC(Cl)(CO)CCO
Product: NC(CO)(CO)CCl
Barrier: 260 ± 2 kJ/mol
Reaction energy: 25 ± 2 kJ/mol

Reactant: NC(Cl)(CO)CCO
Product: C=CC(N)(Cl)CO.O
Barrier: 307 ± 2 kJ/mol
Reaction energy: 72 ± 2 kJ/mol

Reactant: C=C(C)C(C)[SiH2]N
Product: C/C=C(/C)C[SiH2]N
Barrier: 183 ± 2 kJ/mol
Reaction energy: -9 ± 2 kJ/mol

Reactant: C=C(C)C(C)[SiH2]N
Product: C/C=C(\C)C[SiH2]N
Barrier: 184 ± 2 kJ/mol
Reaction energy: -6 ± 2 kJ/mol

Reactant: C=C(C)C(C)[SiH2]N
Product: C[C@H]1C[Si@@H](N)[C@H]1C
Barrier: 315 ± 3 kJ/mol
Reaction energy: -21 ± 2 kJ/mol

Reactant: C=C(C)C(C)[SiH2]N
Product: C=C(C)CC.N=[SiH2]
Barrier: 348 ± 2 kJ/mol
Reaction energy: 217 ± 2 kJ/mol

Reactant: C=C(C)C(C)[SiH2]N
Product: C[C@H]1CN[SiH2][C@@H]1C
Barrier: 355 ± 2 kJ/mol
Reaction energy: -20 ± 2 kJ/mol